Loss of ammonia, calculated barrier (gas phase, no zero-point energy; closed-shell steps only; ±0.6 kcal/mol)

(barrier; kcal/mol)
CC1CC(N)(N)CS1>>CC1C=C(N)CS1.N  76
NC[C@H]1CC[C@@H](Cl)C1>>C=C1CCC(Cl)C1.N  75
C[C@H]1C[C@H](Br)N(C)[C@@H]1N>>CC1=CN(C)C(Br)C1.N  76
CC(C)/C(Cl)=N/CN>>C=NC(Cl)=C(C)C.N  60
CC(C)(N)CC(=O)C=N>>C=C(C)CC(=O)C=N.N  78
CS[C@](O)(S)[C@@H](N)O>>CSC(O)(S)C=O.N  45